Easiest calculated reactions found for C=CC(C)C, by partner (gas phase, no zero-point energy; relative to separate molecules; closed-shell steps only)

| partner | products | barrier (kcal/mol) | reaction energy (kcal/mol) |
|---|---|---|---|
| vinyl alcohol | CC(C)C(C)CC=O | 27.8 ± 0.3 | -31.8 ± 0.3 |
| boron trifluoride | CC(C)C(F)CB(F)F | 29.7 ± 0.6 | 14.0 ± 0.6 |
| methylenetrimethylphosphorane | CC(C)=CCP(C)(C)(C)C | 29.8 ± 0.7 | -0.2 ± 0.7 |
| hydrogen chloride | CC(C)C(C)Cl | 32.9 ± 0.4 | -21.5 ± 0.4 |
| silane | CC(C)C(C)[SiH3] | 54.5 ± 0.4 | -28.2 ± 0.4 |
| ammonia | CC(C)C(C)N | 56.2 ± 0.4 | -16.3 ± 0.4 |